Computed reactions, easiest found (gas phase, electronic energies; relative to separate molecules; closed-shell steps only; ±0.7 kcal/mol)

reaction, barrier, reaction energy (kcal/mol)
C=NC1CN1.S=C1CON1 -> CN(SC1=CON1)C1CN1 | 42.2 | -0.9